Lowest calculated barriers found (gas phase, no zero-point energy; products apart; from a machine-learned potential)

reaction, barrier, reaction energy (eV)
C=C(CO/C=C/C=O)C(=O)O -> C=C(CC(C=O)C=O)C(=O)O | 1.61 ± 0.02 | -0.50 ± 0.02
C=C(CO/C=C/C=O)C(=O)O -> C=C(C)C(=O)O.O=C=CC=O | 1.95 ± 0.02 | +0.13 ± 0.02
C=C(CO/C=C/C=O)C(=O)O -> CC1(CO/C=C/C=O)OC1=O | 3.35 ± 0.02 | +1.07 ± 0.02
C=C(CO/C=C/C=O)C(=O)O -> C=CCO/C=C/C=O.O=C=O | 3.39 ± 0.02 | -0.13 ± 0.02
C=C(CO/C=C/C=O)C(=O)O -> C=C(C(=O)O)[C@@H]1OC[C@@H]1C=O | 3.53 ± 0.09 | +0.29 ± 0.02
C=COCC(=C)[SiH3] -> C=C([SiH3])CCC=O | 1.36 ± 0.02 | -0.71 ± 0.02
C=COCC(=C)[SiH3] -> C=C(C)[SiH3].C=C=O | 2.23 ± 0.02 | +0.17 ± 0.02
C=COCC(=C)[SiH3] -> [SiH3]C1=COCCC1 | 3.04 ± 0.02 | -1.09 ± 0.02
C=COCC(=C)[SiH3] -> CC1C=C([SiH3])CO1 | 3.82 ± 0.02 | -0.87 ± 0.02
C=CCO/C=C/S(C)(=O)=O -> C=CCC(C=O)S(C)(=O)=O | 1.48 ± 0.03 | -0.64 ± 0.03
C=CCO/C=C/S(C)(=O)=O -> C=C=C.CS(=O)(=O)CC=O | 2.62 ± 0.03 | +0.89 ± 0.03
C=CCO/C=C/S(C)(=O)=O -> C=CCO/C=C/S(=C)(=O)O | 2.81 ± 0.03 | +2.08 ± 0.03
C=CCO/C=C/S(C)(=O)=O -> C=CCOC=C=S(C)(=O)O | 2.91 ± 0.03 | +2.34 ± 0.03
C=CCO/C=C/S(C)(=O)=O -> C=CC1OC1C=S(C)(=O)O | 3.27 ± 0.03 | +1.95 ± 0.03
C=C(CN)CO/C=C/CC(=O)O -> C=C(CN)CC(C=O)CC(=O)O | 1.52 ± 0.04 | -0.77 ± 0.04
C=CCO/C=C\c1ccc(F)cc1 -> C=CCC(C=O)c1ccc(F)cc1 | 1.42 ± 0.04 | -0.67 ± 0.04
C=CCO/C=C/C1CCC1 -> C=CCC(C=O)C1CCC1 | 1.50 ± 0.02 | -0.74 ± 0.02
C=CCO/C=C/C1CCC1 -> C=CC.O=C=CC1CCC1 | 2.22 ± 0.02 | +0.20 ± 0.02
C=CCO/C=C/C1CCC1 -> C=C[CH-]/[O+]=C\CC1CCC1 | 2.47 ± 0.02 | +1.66 ± 0.02
C=CCO/C=C/C1CCC1 -> C=CCO/C=C/C(=C)CC | 3.47 ± 0.09 | -0.39 ± 0.02
C=C(CO)CO/C=C\S -> C=C(CO)CC(S)C=O | 1.48 ± 0.03 | -0.75 ± 0.03
C=C(CO)CO/C=C\S -> OC[C@@H]1CO[C@@H](C=S)C1 | 1.86 ± 0.03 | -0.66 ± 0.03
C=C(CO)CO/C=C\S -> C=C(CO)CS/C=C\O | 1.88 ± 0.09 | -0.49 ± 0.03
C=C(CO)CO/C=C\S -> CC1(CO/C=C\S)CO1 | 3.02 ± 0.03 | +0.29 ± 0.03
C=COCC(=C)Br -> C=C(Br)CCC=O | 1.36 ± 0.02 | -0.80 ± 0.02
C=COCC(=C)Br -> C=C(C)Br.C=C=O | 2.30 ± 0.02 | +0.11 ± 0.02
C=COCC(=C)Br -> C=C(Br)[CH-]/[O+]=C\C | 2.44 ± 0.02 | +1.64 ± 0.02
C=COCC(=C)Br -> Br.C#CCOC=C | 3.15 ± 0.02 | +1.51 ± 0.02
C=COCC(=C)Br -> CC1C=C(Br)CO1 | 3.53 ± 0.02 | -0.75 ± 0.02
C=CCO/C=C\CF -> C=CCC(C=O)CF | 1.25 ± 0.02 | -0.79 ± 0.02
C=CCO/C=C\CF -> C=CC.O=C=CCF | 2.10 ± 0.02 | +0.14 ± 0.02
C=CCO/C=C\CF -> C=C=C.O=CCCF | 2.50 ± 0.03 | +0.71 ± 0.03
C=CCO/C=C\CF -> C=C=COCC=C.F | 3.33 ± 0.03 | +1.10 ± 0.02
C=CCO/C=C/CO -> C=CCC(C=O)CO | 1.58 ± 0.01 | -0.85 ± 0.01
C=CCO/C=C/CO -> C=CC.O=C=CCO | 2.16 ± 0.01 | +0.18 ± 0.01
C=CCO/C=C/CO -> OCC1CC=COC1 | 3.00 ± 0.01 | -1.02 ± 0.01
C=CCO/C=C/CO -> C=CCOC=C.C=O | 3.31 ± 0.01 | +0.82 ± 0.01
C=CCO/C=C/CO -> C=CCOCC1CO1 | 3.41 ± 0.01 | +0.64 ± 0.01
C=CCO/C=C/CO -> C=C=COCC=C.O | 3.58 ± 0.01 | +1.12 ± 0.01
C=CCO/C=C/CO -> OCCC1C=CCO1 | 3.91 ± 0.02 | -0.85 ± 0.01
C=COCC(=C)OC(C)=O -> C=C(CCC=O)OC(C)=O | 1.53 ± 0.02 | -0.80 ± 0.02
C=COCC(=C)OC(C)=O -> C=C=O.C=COCC(C)=O | 2.65 ± 0.02 | +0.96 ± 0.02
C=COCC(=C)OC(C)=O -> C=COCC(=C)OC(=C)O | 3.25 ± 0.02 | +1.13 ± 0.02
C=COCC(=C)OC(C)=O -> C=CO/C=C1/CC(C)(O)O1 | 3.48 ± 0.02 | +0.89 ± 0.02
C=CC/C=C/OCC(=C)C=O -> C=CCC(C=O)CC(=C)C=O | 1.14 ± 0.02 | -0.90 ± 0.02
C=CC/C=C/OCC(=C)C=O -> C=C(C=O)COC1C=CCC1 | 2.92 ± 0.02 | -0.82 ± 0.02
C=CC/C=C/OCC(=C)C=O -> C#C.C=CCOCC(=C)C=O | 3.41 ± 0.02 | +1.85 ± 0.02